Isomers, calculated energies in kJ/mol (gas phase, no zero-point energy; best shapes found; machine-learned potential, ±2 kJ/mol)

| isomer | energy |
|---|---|
| N#CC1CCC1=O | 0 |
| N#CC1(C=O)CC1 | 18 |
| N#C[C@@H]1C[C@H]1C=O | 18 |
| N#CC1=C(O)CC1 | 30 |
| N#CC1CC=C1O | 54 |
| O=C1CCC=C=N1 | 123 |